[R]CC(O)(O)C(=C)C (loss of water): computed barriers against R (gas phase, no zero-point energy; products apart; lowest routes found; machine-learned potential, ±0.6 kcal/mol)

R = chloro: C=C(C)C(O)(O)CCl → C=C(C)C(=O)CCl.O

barrier relative to R = H, reaction energy (kcal/mol)
R = allyl, -1, 5
R = carbamoyl, 0, 9
R = H, 0, 5
R = trifluoromethyl, 1, 7
R = chloro, 3, 8
(R = H: 44 kcal/mol)